Computed barriers and reaction energies (gas phase, electronic energies; reactants and products apart; closed-shell steps only)

reactant: CCC1P[C:4]1=[CH2:3].Cl[C:2]1=C([NH2:1])CO1
product: CC[C@@H]1P[C@:4]1([C@@:2]1(Cl)OCC1=[NH:1])[CH3:3]
bonds: broken N1–H5; formed C2–C4, H5–C3
barrier: 22.7 ± 0.8 kcal/mol
reaction energy: -49.3 ± 0.8 kcal/mol

reactant: CCC1C(=[CH2:3])[PH:4]1.N[C:1]1=[C:2](Cl)OC1
product: CC[C@@H]1C([CH2:3][C@@:2]2(Cl)OC[C@@H:1]2N)=[P:4]1
bonds: broken P4–H5; formed C1–H5, C2–C3
barrier: 24.3 ± 0.9 kcal/mol
reaction energy: -38.9 ± 0.8 kcal/mol

reactant: CCC1C(=[CH2:3])[PH:4]1.N[C:1]1=[C:2](Cl)OC1
product: CC[C@H]1C([CH2:3][C@@:1]2(N)CO[C@@H:2]2Cl)=[P:4]1
bonds: broken P4–H5; formed C1–C3, C2–H5
barrier: 30.2 ± 0.8 kcal/mol
reaction energy: -36.6 ± 0.8 kcal/mol

reactant: C=C1[PH:2][CH:3]1CC.NC1=[C:1](Cl)OC1
product: C=C([PH-:2])[C@H:3](CC)[C@:1]1(Cl)OCC1=[NH2+]
bonds: broken P2–C3; formed C1–C3
barrier: 32.0 ± 2.2 kcal/mol
reaction energy: -2.2 ± 2.2 kcal/mol

reactant: CCC1P[C:3]1=[CH2:2].ClC1=C([NH2:1])CO1
product: CC[C@H]1P[C@@:3]1([NH:1]C1=C(Cl)OC1)[CH3:2]
bonds: broken N1–H4; formed N1–C3, H4–C2
barrier: 53.6 ± 0.8 kcal/mol
reaction energy: -29.3 ± 0.8 kcal/mol


reactant: C/C([NH2:1])=[CH:2]\C=N.[SiH3]C[CH:4]=[CH2:3]
product: CC(=[NH:1])[C@H:2](C=N)[C@@H:4](C[SiH3])[CH3:3]
bonds: broken N1–H5; formed C2–C4, H5–C3
barrier: 40.1 ± 0.7 kcal/mol
reaction energy: -20.4 ± 0.7 kcal/mol

reactant: N=C/[CH:2]=C(/N)[CH3:1].[SiH3]C[CH:4]=[CH2:3]
product: N=C[CH:2](C(N)=[CH2:1])[CH2:3][CH2:4]C[SiH3]
bonds: broken C1–H5; formed C2–C3, H5–C4
barrier: 41.0 ± 0.7 kcal/mol
reaction energy: -17.3 ± 0.7 kcal/mol

reactant: C/C([NH2:1])=[CH:2]\C=N.[SiH3]C[CH:4]=[CH2:3]
product: CC(=[NH:1])[CH:2](C=N)[CH2:3][CH2:4]C[SiH3]
bonds: broken N1–H5; formed C2–C3, H5–C4
barrier: 42.6 ± 0.7 kcal/mol
reaction energy: -20.1 ± 0.7 kcal/mol

reactant: C/[C:1](N)=[CH:2]\C=N.C=CC[SiH3:3]
product: C=CC[SiH2:3][C@@H:2](C=N)[C@H:1](C)N
bonds: broken Si3–H4; formed C1–H4, C2–Si3
barrier: 50.9 ± 0.7 kcal/mol
reaction energy: -21.2 ± 0.7 kcal/mol

reactant: C/C(N)=[CH:1]\C=[NH:2].[SiH3]C[CH:4]=[CH2:3]
product: CC(N)=[C:1]=C[NH:2][CH:4](C[SiH3])[CH3:3]
bonds: broken C1–H5; formed N2–C4, H5–C3
barrier: 54.6 ± 0.7 kcal/mol
reaction energy: 0.0 ± 0.7 kcal/mol


reactant: CC(C)C[CH:1](C)[CH2:2][F:3]
product: CC(C)C[C:1](C)=[CH2:2].[FH:3]
bonds: broken C1–H4, C2–F3; formed F3–H4
barrier: 62.4 ± 0.6 kcal/mol
reaction energy: +10.5 ± 0.6 kcal/mol

reactant: CC(CC(C)[CH2:2][F:3])[CH3:1]
product: C[C@@H]1C[C@H](C)[CH2:2][CH2:1]1.[FH:3]
bonds: broken C1–H4, C2–F3; formed C1–C2, F3–H4
barrier: 87.3 ± 0.6 kcal/mol
reaction energy: -2.3 ± 0.6 kcal/mol

reactant: CC(CF)[CH2:3][CH:1](C)[CH3:2]
product: CC(CF)/[CH:3]=[CH:1]/C.[CH4:2]
bonds: broken C1–C2, C3–H4; formed C2–H4
barrier: 94.9 ± 2.1 kcal/mol
reaction energy: +19.8 ± 0.6 kcal/mol